Lowest calculated barriers found (electronic energies, gas phase; products apart; machine-learned potential)

reaction, barrier, reaction energy (kJ/mol)
C=C(SC)[C@@H]1[C@H](CP)[Si@H]1C>>CS/C(C)=C/[SiH](C)/C=C/P  124 ± 3  -74 ± 3
C=C(SC)[C@@H]1[C@H](CP)[Si@H]1C>>CS/C(C)=C\[SiH](C)/C=C/P  147 ± 3  -73 ± 3
C=C(SC)[C@@H]1[C@H](CP)[Si@H]1C>>CS[C@@]1(C)[C@H]2[C@H](CP)[Si@]21C  183 ± 3  20 ± 3
C=C(SC)[C@@H]1[C@H](CP)[Si@H]1C>>C=C1C[C@H](CP)[Si@@H](C)CS1  268 ± 3  -138 ± 3
C=C(SC)[C@@H]1[C@H](CP)[Si@H]1C>>CS[C@H]1CPC[C@H]2[C@@H]1[Si@@H]2C  343 ± 3  -73 ± 3
CO/C(C)=C1/OC1SC>>COC1(C)O/C1=C/SC  71 ± 9  -38 ± 3
CO/C(C)=C1/OC1SC>>COC(C)(C)C(=O)C=S  238 ± 9  -125 ± 3
C[C@@H]1S[C@@](N)(ON)[C@@H]([SiH3])[C@@H]1S>>C[C@H](S)[C@@H](S)[C@H]([SiH3])C(=N)ON  159 ± 3  30 ± 3
C[C@@H]1S[C@@](N)(ON)[C@@H]([SiH3])[C@@H]1S>>C[C@@H]1SC(=N)[C@@H]([SiH3])[C@@H]1S.NO  226 ± 3  51 ± 3